Calculated barriers (gas phase, electronic energies; closed-shell steps only; machine-learned potential)

reaction, barrier (kcal/mol)
S=C1CNCN1>>SC1=NCNC1,41.0 ± 0.4
S=C1CNCN1>>SC1=CNCN1,66.9 ± 0.4
S=C1CNCN1>>[S-]C1=NC[NH2+]C1,67.0 ± 0.4
S=C1CNCN1>>SC1=[NH+][CH-]NC1,75.9 ± 0.4
S=C1CNCN1>>C=NCC(N)=S,78.9 ± 0.4
S=C1CNCN1>>S=C1CNC=N1.[H][H],88.7 ± 0.4
S=C1CNCN1>>SC12CN1CN2,89.4 ± 0.4
S=C1CNCN1>>C=NCNC=S,108.9 ± 0.4
COC(F)(S)CC(C)C>>COC(=S)CC(C)C.F,38.1 ± 0.6
COC(F)(S)CC(C)C>>CC(C)CC(F)=S.CO,38.7 ± 0.6
COC(F)(S)CC(C)C>>CO/C(S)=C/C(C)C.F,50.5 ± 0.6
COC(F)(S)CC(C)C>>CO/C(S)=C\C(C)C.F,51.5 ± 0.6
COC(F)(S)CC(C)C>>CC(C)CC(=O)S.CF,76.8 ± 0.7
COC(F)(S)CC(C)C>>CC(C)/C=C(\F)S.CO,80.8 ± 0.7
CCC[C@H](Cl)C[C@H](C)S>>CCC/C=C/C(C)S.Cl,55.0 ± 0.6
CCC[C@H](Cl)C[C@H](C)S>>CC/C=C/CC(C)S.Cl,58.2 ± 0.6
CCC[C@H](Cl)C[C@H](C)S>>C=CCC(Cl)CCC.S,70.7 ± 0.7
CCC[C@H](Cl)C[C@H](C)S>>CC[C@@H](Cl)CC[C@H](C)S,72.6 ± 0.6
CCC[C@H](Cl)C[C@H](C)S>>C.CCCC(Cl)CC=S,89.1 ± 2.1
CCC[C@H](Cl)C[C@H](C)S>>CCCC(Cl)CCCS,95.2 ± 0.6
O=C(F)C1N[SiH2]1>>O=C=CN[SiH2]F,23.1 ± 0.4
O=C(F)C1N[SiH2]1>>O/C(F)=C\[NH+]=[SiH-],48.7 ± 0.4
O=C(F)C1N[SiH2]1>>F.O=C=C1N[SiH2]1,61.2 ± 0.4
O=C(F)C1N[SiH2]1>>O/C(F)=C1/N[SiH2]1,75.3 ± 0.4
CO[C@]1(O)CC(=S)C[C@@H]1N>>C=C(S)CC(N)C(=O)OC,38.7 ± 0.7
CO[C@]1(O)CC(=S)C[C@@H]1N>>CO.NC1CC(=S)CC1=O,48.3 ± 0.7
CO[C@]1(O)CC(=S)C[C@@H]1N>>CO[C@]12C[C@](S)(C[C@@H]1N)O2,64.4 ± 0.7
CO[C@]1(O)CC(=S)C[C@@H]1N>>COC1=CC(=S)CC1N.O,66.0 ± 0.7
CO[C@]1(O)CC(=S)C[C@@H]1N>>COC(=O)CC(=S)CCN,84.1 ± 0.7
CO[C@]1(O)CC(=S)C[C@@H]1N>>CO.N=CCC(=S)C[C]O,89.5 ± 0.7
C/C=N/C(=N)C1(F)CPC1=O>>C/C=[NH+]/C(=N)C1(F)CP=C1[O-],21.4 ± 0.8
C/C=N/C(=N)C1(F)CPC1=O>>C=C(F)C(=N)/N=C/C.O=C=P,58.0 ± 0.8
C/C=N/C(=N)C1(F)CPC1=O>>C/C=N/C1=NC(=O)C1(F)CP,77.6 ± 0.8
CC[C@]1(C)C[C@]1(C)CNC>>C=C(CNC)C(C)(C)CC,79.3 ± 2.1
CC[C@]1(C)C[C@]1(C)CNC>>C=C(CC)C(C)(C)CNC,79.8 ± 2.1
CC[C@]1(C)C[C@]1(C)CNC>>C=N.CCC1(C)CC1(C)C,84.4 ± 2.1
CC[C@]1(C)C[C@]1(C)CNC>>C=C.CNC[C@@]1(C)C[C@@H]1C,114.3 ± 0.8
C[C@H]1C[C@@H](C)N(C#N)O1>>CC(=O)CC(C)N=C=N,49.8 ± 2.1
CN[C@@](O)([C@@H](C)Br)[C@H](C)Cl>>CN.C[C@@H](Br)C(=O)[C@H](C)Cl,39.6 ± 0.7
CN[C@@](O)([C@@H](C)Br)[C@H](C)Cl>>C/N=C(/[C@@H](C)Br)[C@H](C)Cl.O,75.9 ± 0.7
CN[C@@](O)([C@@H](C)Br)[C@H](C)Cl>>C/N=C(/O)C(C)Br.CCCl,105.6 ± 0.7
CCC1=CC(P)C(C)=C(C)C1>>CCc1ccc(C)c(C)c1.P,42.5 ± 0.8
CCC1=CC(P)C(C)=C(C)C1>>CCC1=C[C@H]2P[C@@]2(C)[C@H](C)C1,56.9 ± 0.8
CCC1=CC(P)C(C)=C(C)C1>>C/C=C(\C)C/C(=C\C=P)CC,90.0 ± 0.8
C=CC(=O)C(N)C(=O)CS>>CC=C=O.N=CC(=O)CS,56.0 ± 0.8
C=CC(=O)C(N)C(=O)CS>>C=CC(=O)[C@H]1N[C@]1(O)CS,65.7 ± 0.7
C=CC(=O)C(N)C(=O)CS>>C=C.NC1C(=O)CSC1=O,68.2 ± 0.8
C=CC(=O)C(N)C(=O)CS>>C=CC(=O)C(N)C=O.C=S,77.8 ± 2.1
C=CC(=O)C(N)C(=O)CS>>C=CC=O.N=CC(=O)CS,110.0 ± 0.7
CCN[C@H]1N[C@@H]2C=CN12>>CC/N=C/NC1C=CN1,25.5 ± 0.6
CCN[C@H]1N[C@@H]2C=CN12>>CCNC1N=CC=CN1,27.1 ± 0.6
CCN[C@H]1N[C@@H]2C=CN12>>C1=CN=C1.CCNC=N,39.8 ± 0.6